Calculated reactions, lowest barriers found (gas phase, no zero-point energy; relative to separate molecules; ±0.8 kcal/mol)

# C/N=C1\SC[C@@H]2ON2[C@@H]1[SiH3]

| product | reaction energy (kcal/mol) | barrier (kcal/mol) |
|---|---|---|
| C/N=C1/C=NC(O[SiH3])CS1 | -72.3 | 20.6 |

* * *

# C/N=c1/onc(F)s1.C1OP1

| product | reaction energy (kcal/mol) | barrier (kcal/mol) |
|---|---|---|
| C/N=C1/ON(P2CO2)C(F)S1 | -27.4 | 34.8 |
| CNC1(P2CO2)ON=C(F)S1 | -18.2 | 37.1 |
| CN(C1ON=C(F)S1)P1CO1 | -26.0 | 47.5 |
| C/N=c1/onc(OCPF)s1 | -41.2 | 68.9 |